Computed barriers for different R in [R]C=C=C with phosphaethene (addition) (electronic energies, gas phase; relative to separate molecules; lowest routes found; ±0.5 kcal/mol)

R = hydroxymethyl: C=C=CCO.C=P → C#CC(CO)PC

barrier, kcal/mol
C=C=CCN.C=P → C#CC(CN)PC: 16
C=C=CCC(=O)O.C=P → C#CC(CC(=O)O)PC: 16
C=C=CB(O)O.C=P → C#CC(PC)B(O)O: 17
C=C=C[SiH3].C=P → C#CC([SiH3])PC: 16
C=C=CS.C=P → C#CC(S)PC: 18
C=C=CC1CO1.C=P → C#C[C@H](PC)[C@H]1CO1: 16
C=C=CCO.C=P → C#CC(CO)PC: 17
C=C=CBr.C=P → C#CC(Br)PC: 17
C=C=CCCl.C=P → C#CC(CCl)PC: 16
C=C=CN.C=P → C#CC(N)PC: 19